Computed activation energies (gas phase, electronic energies)

reaction, barrier (kcal/mol)
CC[C@@H](O)[C@H]1C=C1C >> CC1C=C1.CCC=O  48.6 ± 0.3
CC[C@@H](O)[C@H]1C=C1C >> CC.CC1=CC1C=O  88.6 ± 0.3
C=C1C(=S)[C@@H](Cl)C[C@]1(C)O >> C=C=C(S)C(Cl)CC(C)=O  54.6 ± 0.7
C=C1C(=S)[C@@H](Cl)C[C@]1(C)O >> C=C1C(=S)C=CC1(C)O.Cl  56.8 ± 0.7
C=C1C(=S)[C@@H](Cl)C[C@]1(C)O >> C=C1C(=S)C(Cl)C=C1C.O  66.6 ± 0.7
C=C1C(=S)[C@@H](Cl)C[C@]1(C)O >> C=C1CC(Cl)C(=S)C1=C.O  67.1 ± 0.7
C=C1C(=S)[C@@H](Cl)C[C@]1(C)O >> C.C=C1C(=O)CC(Cl)C1=S  88.4 ± 0.7
C=C1C(=S)[C@@H](Cl)C[C@]1(C)O >> C=C(C(C)=O)C(=S)C(C)Cl  88.4 ± 0.7
B[C@@H](C)N(C=O)[C@H](N)C=O >> CC([BH2-]/[NH+]=C/C=O)/N=C\O  55.0 ± 0.7
B[C@@H](C)N(C=O)[C@H](N)C=O >> BC(C)N(C=O)/C(N)=C/O  75.2 ± 0.7
B[C@@H](C)N(C=O)[C@H](N)C=O >> B[C@@H](C)N[C@H](N)C=O.[C-]#[O+]  87.9 ± 0.7
CC(S)C(N)N >> CC(S)C=N.N  54.2 ± 0.4
CC(S)C(N)N >> C=CC(N)N.S  71.1 ± 0.5
CC(S)C(N)N >> C/C(S)=C/N.N  72.0 ± 0.4
CC1CC=C1C(=O)N(C)O >> C=C/C(=C/C)C(=O)N(C)O  33.4 ± 0.7
CC1CC=C1C(=O)N(C)O >> C=[N+]([O-])/C(O)=C1\CCC1C  50.6 ± 0.7
CC1CC=C1C(=O)N(C)O >> CC1CC/C1=C(/[O-])[N+](C)=O  59.2 ± 2.2
CC1CC=C1C(=O)N(C)O >> C=NC(=O)C1=CCC1C.O  68.1 ± 0.7
C=C(C)/C(N)=C/CSC >> C=CC(=N)C(=C)C.CS  38.0 ± 0.6
C=C(C)/C(N)=C/CSC >> C=CC(N)C(=C)C.C=S  53.0 ± 0.6
C=C(C)/C(N)=C/CSC >> C=C/C(N)=C(/C)CSC  58.8 ± 2.1